Lowest calculated barriers found (gas phase, electronic energies; products apart; closed-shell steps only; machine-learned potential)

reactant: NN=C=C(F)CP
product: N[NH+]1[C-]=C(F)CP1
reaction energy: 90 ± 2 kJ/mol
barrier: 168 ± 9 kJ/mol

reactant: NN=C=C(F)CP
product: N.N#CC1(F)CP1
reaction energy: -132 ± 2 kJ/mol
barrier: 199 ± 2 kJ/mol

reactant: NN=C=C(F)CP
product: N=N/C=C(\F)CP
reaction energy: -61 ± 2 kJ/mol
barrier: 205 ± 2 kJ/mol

reactant: NN=C=C(F)CP
product: F.N=NC#CCP
reaction energy: 97 ± 2 kJ/mol
barrier: 217 ± 2 kJ/mol